Calculated reactions, lowest barriers found (gas phase, no zero-point energy; reactants and products apart; machine-learned potential, ±3 kJ/mol)

Reactions of C#CCC(=O)F.c1c[nH]cn1
- O=C(F)C=C=CC1CNC=N1: energy change -30 kJ/mol   barrier 177 kJ/mol  (addition)
- C#CCC(=O)n1ccnc1.F: energy change -9 kJ/mol   barrier 184 kJ/mol
- C1=NCN=C1.C=C=CC(=O)F: energy change 52 kJ/mol   barrier 196 kJ/mol
- C=C(CC(=O)F)C1C=NC=N1: energy change -98 kJ/mol   barrier 211 kJ/mol  (addition)
- C#CCC(O)(F)n1ccnc1: energy change -24 kJ/mol   barrier 219 kJ/mol  (addition)
- C=C(CC(=O)F)n1ccnc1: energy change -145 kJ/mol   barrier 225 kJ/mol  (addition)
- O=C(F)C/C=C/C1C=NC=N1: energy change -92 kJ/mol   barrier 226 kJ/mol  (addition)
- O=C(F)C/[C-]=C/[NH+]1C=CN=C1: energy change 240 kJ/mol   barrier 242 kJ/mol  (addition)

* * *

Reactions of CN.N#Cc1ccc(CC(=O)F)cc1
- CNC(=O)Cc1ccc(C#N)cc1.F: energy change -56 kJ/mol   barrier 73 kJ/mol